[3,3] sigmatropic shift: 6 computed examples (gas phase, electronic energies; closed-shell steps only; ±0.6 kcal/mol)

(reaction energy; kcal/mol)
C=C1CCN(C=O)O1>>O=C1CCN=COC1  -29
C=CC1OC=CCS1>>O=CC1CC=CSC1  -19
C=C1OC(=O)OCC1=S>>C=C1OC(=O)OSC1=C  16
O=C1CCC(=S)OC1>>C=C1CCC(=O)SO1  13
CN=C=C(CO)COC=O>>C=C(CO)/C(=N/C)OC=O  -13
C=C1COC(C=O)N1N>>NN=C1COC=COC1  7